Lowest calculated barriers found (gas phase, no zero-point energy; products apart; closed-shell steps only)

Start: FC[C@@H]1C=CCC[C@@H]1C1CCC1

| product | barrier (kJ/mol) | reaction energy (kJ/mol) |
|---|---|---|
| C=C1C=CCCC1C1CCC1.F | 247 ± 4 | +30 ± 4 |
| C=C/C=C\C(CF)CC1CCC1 | 482 ± 4 | +82 ± 4 |

* * *

Start: FC(F)[C@@H]1CCC=C[C@H]1F

| product | barrier (kJ/mol) | reaction energy (kJ/mol) |
|---|---|---|
| F.FC(F)C1C=CC=CC1 | 260 ± 3 | +51 ± 3 |
| F.F/C=C1\CCC=CC1F | 299 ± 3 | +90 ± 3 |
| C=C/C=C/F.C=CC(F)F | 300 ± 3 | +202 ± 3 |
| F.FC(F)C1C=C=CCC1 | 362 ± 3 | +226 ± 3 |
| FC(F)[C@]12CC[C@H]1C[C@H]2F | 365 ± 9 | +118 ± 3 |
| C=CCC(F)C(=C)C(F)F | 399 ± 3 | +105 ± 3 |
| C=C/C=C(/F)C(C)C(F)F | 440 ± 9 | +87 ± 3 |
| F[C@@H]1C[C@@H]2CC[C@H]1C2(F)F | 460 ± 3 | -38 ± 3 |